Reactions found by calculation (electronic energies, gas phase; products apart; closed-shell steps only; ±0.7 kcal/mol)

[O-]C1=[P:2]([CH3:1])=[N:3]C(C#CCl)=[NH+]C1>>O=C(CNC(C#CCl)=[NH:3])[P:2]=[CH2:1]
broken C1-H4, P2-N3; formed N3-H4
Ea = 61 kcal/mol, reaction energy 26 kcal/mol

CP1=[N:1]C(C#CCl)=[NH+:2]C[C:3]=1[O-:4]>>CP1[N:1]2C(C#CCl)=[N:2]C[C:3]12[OH:4]
broken N2-H5; formed N1-C3, O4-H5
Ea = 64 kcal/mol, reaction energy 20 kcal/mol

CP1=NC(C#CCl)=[NH+:1]C[C:2]=1[O-:3]>>CP1N=C(C#CCl)[N:1]2C[C:2]12[OH:3]
broken N1-H4; formed N1-C2, O3-H4
Ea = 71 kcal/mol, reaction energy 25 kcal/mol

C[P:1]1=NC(C#CCl)=[NH+:2]C[C:3]=1[O-]>>C/[P:1]=N/C(C#CCl)=[N:2]\C[CH:3]=O
broken P1-C3, N2-H4; formed C3-H4
Ea = 72 kcal/mol, reaction energy 28 kcal/mol

[O-]C1=[P:2]([CH3:1])=NC(C#[C:3]Cl)=[NH+]C1>>O=C1CNC(=C=[C:3](Cl)[CH3:1])N=[P:2]1
broken C1-P2; formed C1-C3
Ea = 80 kcal/mol, reaction energy 7 kcal/mol

CNC(/C(N)=C(/N)[OH:2])=[C:1](\O)F>>CN/C(=C(\N)C(N)=[O:2])[CH:1](O)F
broken O2-H3; formed C1-H3
Ea = 22 kcal/mol, reaction energy -28 kcal/mol

CNC(/C(N)=C(/N)O)=[C:1](\[OH:2])[F:3]>>CNC(/C(N)=C(/N)O)=[C:1]=[O:2].[FH:3]
broken C1-F3, O2-H4; formed F3-H4
Ea = 53 kcal/mol, reaction energy 16 kcal/mol

C[CH2:1][C:2]#CN=O>>C/[CH:1]=[CH:2]\C#[N+][O-]
broken C1-H3; formed C2-H3
Ea = 38 kcal/mol, reaction energy -33 kcal/mol

O=NC#[C:2]C[CH3:1]>>[O-][N+]#C[CH:2]1C[CH2:1]1
broken C1-H3; formed C1-C2, C2-H3
Ea = 44 kcal/mol, reaction energy -22 kcal/mol

C[CH2:1]C#CN=[O:2]>>C[CH:1]=C=C=N[OH:2]
broken C1-H3; formed O2-H3
Ea = 55 kcal/mol, reaction energy -11 kcal/mol

CC[C:1]#C[N:2]=[O:3]>>CC[C:1](C#[N:2])=[O:3]
broken N2-O3; formed C1-O3
Ea = 64 kcal/mol, reaction energy -87 kcal/mol

C(N=[O:3])#[C:2]C[CH3:1]>>C(=N[OH:3])=[C:2]1C[CH2:1]1
broken C1-H4; formed C1-C2, O3-H4
Ea = 66 kcal/mol, reaction energy -3 kcal/mol

OC#C[C:2]1([CH3:1])N=C(F)C=[CH:3]1>>OC#C[C:2]1=NC(F)=C[CH:3]1[CH3:1]
broken C1-C2; formed C1-C3
Ea = 40 kcal/mol, reaction energy 0 kcal/mol

CC1([C:1]#C[OH:2])[CH:3]=CC(F)=[N:4]1>>C[C@]12[C:1](=C=[O:2])[C@H:3]1C=C(F)[NH:4]2
broken O2-H5; formed C1-C3, N4-H5
Ea = 41 kcal/mol, reaction energy -5 kcal/mol

CC1([C:1]#C[OH:2])N=C(F)[CH:4]=[CH:3]1>>C[C@@]12N=C(F)[CH2:4][C@@H:3]1[C:1]2=C=[O:2]
broken O2-H5; formed C1-C3, C4-H5
Ea = 47 kcal/mol, reaction energy -15 kcal/mol

C[C:1]1([C:2]#CO)C=CC(F)=[N:3]1>>C[c:1]1ccc(F)[n:3]1[C:2]#CO
broken C1-C2; formed C2-N3
Ea = 54 kcal/mol, reaction energy 3 kcal/mol

CC1([C:1]#C[OH:2])C=CC(F)=N1>>CC1([CH:1]=C=[O:2])C=CC(F)=N1
broken O2-H3; formed C1-H3
Ea = 61 kcal/mol, reaction energy -32 kcal/mol

CC1([C:1]#C[OH:2])C=C[C:3](F)=[N:4]1>>C[C@@]12C=C[C@@H:3](F)[N:4]1[C:1]2=C=[O:2]
broken O2-H5; formed C1-N4, C3-H5
Ea = 73 kcal/mol, reaction energy 6 kcal/mol